Calculated reaction energies (gas phase, electronic energies; products apart; closed-shell steps only; from a machine-learned potential, ±0.6 kcal/mol)

reaction, reaction energy (kcal/mol)
C=C(C)N=C=NC(O)F>>C=C(C)NC#N.O=CF,+1.8
C=C(C)N=C=NC(O)F>>C=C(C)N=C=NC=O.F,+5.7
C=C(C)N=C=NC(O)F>>C=C(C)N=C=N.O=CF,+5.9
C=C(C)N=C=NC(O)F>>C#CC.N#CNC(O)F,+31.9
C=C(C)N=C=NC(O)F>>C=C=C.N#CNC(O)F,+33.2
C=C(C)N=C=NC(O)F>>CC(C)=NC1=NC1(O)F,+19.0
NC/C(F)=N\C#CF>>N/C=C(\F)N=C=CF,-19.2
NC/C(F)=N\C#CF>>FC=C=NC1(F)CN1,-3.5
NC/C(F)=N\C#CF>>FC#CNC1(F)CN1,+18.7
C/C=C(\OC)N(C)N>>C/C=C(\[O-])[N+](C)(C)N,+5.7
C/C=C(\OC)N(C)N>>C=N/C(=C/C)OC.N,-7.7